Computed reactions, easiest found (gas phase, electronic energies; products apart; closed-shell steps only; from a machine-learned potential)

CC(C)[C@@H]1CC[C@H]([C@H]2CO2)C1=O
  CC(=O)[C@H]1CC[C@@H](C(C)C)C1=O   barrier 2.67 ± 0.09 eV, reaction energy -1.28 ± 0.02 eV
  CC(C)[C@@H]1CC[C@H](CC=O)C1=O   barrier 2.70 ± 0.09 eV, reaction energy -0.97 ± 0.02 eV


CC(=O)[C@@H]1CC[C@@H](P(C)C)C1=O
  C=PC.CC(=O)C1CCC=C1O   barrier 2.20 ± 0.04 eV, reaction energy +1.85 ± 0.04 eV
  C=C(O)[C@@H]1CC[C@@H](P(C)C)C1=O   barrier 3.19 ± 0.04 eV, reaction energy +0.48 ± 0.04 eV
  C.C/P=C1/CCC(C(C)=O)C1=O   barrier 3.60 ± 0.04 eV, reaction energy +1.05 ± 0.04 eV
  C=C=O.CP(C)C1CCCC1=O   barrier 4.01 ± 0.04 eV, reaction energy +1.31 ± 0.04 eV